[1,6] hydrogen shift, calculated barrier and reaction energy (gas phase, no zero-point energy; closed-shell steps only)

(barrier, reaction energy; kJ/mol)
N=C(NOP(O)F)C(F)F>>N/C(=[NH+]\OP([O-])F)C(F)F  19 ± 3  +17 ± 3
CC(=O)C(=O)O/C=C/S>>CC(=O)/C(O)=[O+]/C=C/[S-]  243 ± 3  +195 ± 9
C/C=C(C)/C(C#N)=C/NO>>C/C=C(\C)C(=C=N)/C=[NH+]\[O-]  157 ± 3  +100 ± 3
CC#COC1=C(C)C(=O)OC1>>C=C1C(=O)OC/C1=[O+]/[C-]=C/C  213 ± 2  +153 ± 9
C/C(Cl)=N\C(=O)C(=N)F>>C=C(Cl)/N=C(/[O-])C(=[NH2+])F  233 ± 3  +147 ± 3